Calculated barriers (gas phase, no zero-point energy; closed-shell steps only)

reactant: CC1=C(F)[N:1](C)[O:2][CH:3](C)[CH2:4]1
product: CC(/C(F)=[N:1]/C)=[CH2:4].C[CH:3]=[O:2]
bonds: broken N1-O2, C3-C4
barrier: 21.9 ± 0.7 kcal/mol

reactant: CC1=C(F)N(C)[O:1][CH:2]([CH3:3])C1
product: C/C(C[CH:2]=[CH2:3])=C(\F)N(C)[OH:1]
bonds: broken O1-C2, C3-H4; formed O1-H4
barrier: 77.6 ± 0.7 kcal/mol

reactant: CS/[CH:1]=N\[O:2][CH2:3][CH2:4]N
product: CS[CH2:1]N=[O:2].N[CH:4]=[CH2:3]
bonds: broken O2-C3, C4-H5; formed C1-H5
barrier: 62.7 ± 0.6 kcal/mol

reactant: CS/[CH:1]=[N:2]\OCCN
product: CS[C:1][NH:2]OCCN
bonds: broken C1-H3; formed N2-H3
barrier: 69.3 ± 0.6 kcal/mol

reactant: C[S:1]/[CH:2]=N\OCCN
product: C[SH:1].NCCO[N+]#[C-:2]
bonds: broken S1-C2, C2-H3; formed S1-H3
barrier: 75.2 ± 0.6 kcal/mol

reactant: CS/C=N\O[CH2:1][CH2:2][NH2:3]
product: CS/C=N\O[CH3:1].[CH2:2]=[NH:3]
bonds: broken C1-C2, N3-H4; formed C1-H4
barrier: 83.6 ± 0.6 kcal/mol

reactant: P[C@@H](S)[C@@:3]1(C=[O:4])CC[N:2]1[NH2:1]
product: PC(S)/[C:3](=C\[OH:4])CC[N:2]=[NH:1]
bonds: broken N1-H5, N2-C3; formed O4-H5
barrier: 40.8 ± 0.7 kcal/mol

reactant: NN1CC[C@]1(C=O)[C@@H:1]([PH2:2])[SH:3]
product: NN1CCC1(C=O)[CH:1]=[PH:2].[SH2:3]
bonds: broken C1-S3, P2-H4; formed S3-H4
barrier: 61.6 ± 0.8 kcal/mol

reactant: O=C[C@]1([C@@H](P)S)C[CH2:2]N1[NH2:1]
product: O=C[C@]1([C@@H](P)S)C[CH-:2]N1[NH3+:1]
bonds: broken C2-H3; formed N1-H3
barrier: 71.9 ± 0.7 kcal/mol

reactant: ClC1C[N:3]1[CH2:2][OH:1]
product: ClC1C[NH:3]1.[O:1]=[CH2:2]
bonds: broken O1-H4, C2-N3; formed N3-H4
barrier: 48.4 ± 0.4 kcal/mol

reactant: OC[N:1]1[CH2:2][CH:3]1[Cl:4]
product: OC/[N:1]=[CH:3]/[CH2:2][Cl:4]
bonds: broken N1-C2, C3-Cl4; formed C2-Cl4
barrier: 57.4 ± 0.4 kcal/mol

reactant: O[CH2:1][N:2]1C(Cl)[CH2:3]1
product: O/[CH:1]=[N:2]/C(Cl)[CH3:3]
bonds: broken C1-H4, N2-C3; formed C3-H4
barrier: 57.5 ± 2.1 kcal/mol

reactant: ClC1[N:3]([CH2:2][OH:1])[CH2:4]1
product: ClC([N:3]=[CH2:2])[CH2:4][OH:1]
bonds: broken O1-C2, N3-C4; formed O1-C4
barrier: 60.9 ± 0.4 kcal/mol

reactant: OC[N:1]1[CH2:2][CH:3]1[Cl:4]
product: OC[NH+:1]1[CH:2]=[CH:3]1.[Cl-:4]
bonds: broken C2-H5, C3-Cl4; formed N1-H5
barrier: 72.3 ± 0.5 kcal/mol

reactant: C[C@H]1C[C@H]1[C@@:1](C)([OH:2])[Cl:3]
product: C[C@H]1C[C@H]1[C:1](C)=[O:2].[ClH:3]
bonds: broken C1-Cl3, O2-H4; formed Cl3-H4
barrier: 29.2 ± 0.6 kcal/mol

reactant: C[C@H]1C[C@H]1[C@:1](O)([CH3:2])[Cl:3]
product: C[C@H]1C[C@H]1[C:1](O)=[CH2:2].[ClH:3]
bonds: broken C1-Cl3, C2-H4; formed Cl3-H4
barrier: 36.1 ± 0.6 kcal/mol

reactant: C[C@H]1C[C@H:1]1[C@:2](C)(Cl)[OH:3]
product: CC1C/[C:1]1=[C:2](/C)Cl.[OH2:3]
bonds: broken C1-H4, C2-O3; formed O3-H4
barrier: 80.5 ± 0.6 kcal/mol

reactant: C[C@H]1[CH2:1][C@H:2]1[C@:3](C)(Cl)[OH:4]
product: C[C@H]1[CH2:1][C@:3](C)(Cl)[C@H:2]1[OH:4]
bonds: broken C1-C2, C3-O4; formed C1-C3, C2-O4
barrier: 92.8 ± 0.6 kcal/mol

reactant: C[C@:1]12[C@@H:2](N)[C@@H:3]1[C@H:4]2O
product: C[C:1](=[CH:2]\N)/[CH:3]=[CH:4]\O
bonds: broken C1-C4, C2-C3
barrier: 51.5 ± 2.1 kcal/mol

reactant: C[C@:1]12[C@@H](N)[C@@H:2]1[C@H:3]2[OH:4]
product: C[C:1]1=[CH:3][C@H:2]([OH:4])[C@@H]1N
bonds: broken C1-C2, C3-O4; formed C2-O4
barrier: 58.6 ± 0.6 kcal/mol

reactant: C[C@@:1]12[C@H](O)[C@H:3]1[C@@H:2]2N
product: C[C@@H:1]1[C@H](O)[CH:3]=[C:2]1N
bonds: broken C1-C3, C2-H4; formed C1-H4
barrier: 91.3 ± 2.1 kcal/mol